Loss of carbon monoxide, calculated reaction energy and barrier (gas phase, electronic energies; products apart; closed-shell steps only; ±0.6 kcal/mol)

(reaction energy, barrier; kcal/mol)
C[SiH2]OC#CSC=O | C[SiH2]OC=C=S.[C-]#[O+] | -6.8 | 33.6
C/N=C/COC=O | C/N=C/CO.[C-]#[O+] | 8.7 | 49.3
CC(=C=O)C#CCS | CC#CC1CS1.[C-]#[O+] | -2.7 | 51.0
CC(=O)C(=O)OC(C)(C)Br | CC(=O)OC(C)(C)Br.[C-]#[O+] | -2.0 | 52.5
O=C=C(O)C(=O)NP | O=CC(=O)NP.[C-]#[O+] | -11.5 | 61.8
CC(=C=O)C#CCS | CC#C/C=C\S.[C-]#[O+] | -6.6 | 67.7
C/C=C/N(C=O)COC | C/C=C/NCOC.[C-]#[O+] | 14.1 | 83.9
O=C(F)[C@]12CN[C@H](C=N1)C2 | F[C@]12CN[C@H](C=N1)C2.[C-]#[O+] | 14.4 | 94.7